Calculated reactions, lowest barriers found (gas phase, no zero-point energy; reactants and products apart; ±0.03 eV)

Reactions of CC(S)C=N.NC(O)C=O

| product | barrier (eV) | reaction energy (eV) | kind |
|---|---|---|---|
| C/C(S)=C\N[C@H](O)[C@H](N)O | 0.94 | -0.55 | addition |
| C[C@H](C=N)S[C@H](O)[C@@H](N)O | 1.43 | -0.68 | addition |
| N=C[C@H](S)C[C@@H](O)[C@@H](N)O | 3.64 | -0.55 | addition |

Reactions of C=C(/C=C(/N)O)C(C)(C)PO

| product | barrier (eV) | reaction energy (eV) | kind |
|---|---|---|---|
| C/C(=C\C(N)=O)C(C)(C)PO | 0.69 | -0.86 | [1,5] hydrogen shift |
| CC1(C)P(O)C1(C)/C=C(/N)O | 1.90 | -0.14 |  |
| C=C(C=C=N)C(C)(C)PO.O | 2.89 | 1.07 | loss of water |
| C=C(C)PO.C=C=CC(N)O | 3.50 | 1.98 |  |